Addition: 25 computed examples (gas phase, electronic energies; relative to separate molecules; closed-shell steps only; from a machine-learned potential)

(barrier, reaction energy; kJ/mol)
- BC.C=C/C=C/C → C=CCC(C)BC: -6 ± 2, -112 ± 2
- BO.C=C/C=C\F → C=CCC(F)BO: 94 ± 2, -125 ± 2
- Br.C#C/C=C\C=C → C=C=CC(Br)C=C: 120 ± 2, -60 ± 2
- C=C/C=C/[Si](C)(C)C.Cl → C=CC(Cl)C[Si](C)(C)C: 130 ± 3, -58 ± 3
- C=C/C=C/[SiH3].CC(=O)O → C=CC(C[SiH3])OC(C)=O: 140 ± 3, -46 ± 3
- C#N.C=C/C=C/N(C)C → CN(C)C/C=C\CC#N: 141 ± 3, -80 ± 3
- C/C=C/CF.O=CO → CCC(CF)OC=O: 157 ± 2, -65 ± 2
- C=C(C)B(O)O.c1ccncc1 → C=C(C)B(O)OC1C=CC=CN1: 160 ± 4, +61 ± 4
- C#N.C/C=C\c1ccc(C(F)(F)F)cc1 → C=CC(C=N)c1ccc(C(F)(F)F)cc1: 162 ± 4, -20 ± 4
- C=C/C=C\C.P → C/C=C\C(C)P: 167 ± 9, -92 ± 2
- C=CC.O=CO → C=CCC(O)O: 167 ± 1, -8 ± 1
- C/C=C/OC(F)(F)F.C=CO → C=C[C@H](OC(F)(F)F)[C@H](C)O: 169 ± 3, -94 ± 3
- C=C/C=C\CC.c1cc[nH]c1 → CC/C=C\[C@H](C)[C@@H]1C=CN=C1: 193 ± 3, -15 ± 3
- C#CC(=C)C.S → C=C(C)C(=C)S: 194 ± 9, -143 ± 2
- C=C/C=C/[SiH3].S → [SiH3]C/C=C/CS: 214 ± 2, -74 ± 2
- C/C=C\Br.c1cc[nH]c1 → CC[C@H](Br)[C@H]1C=CN=C1: 215 ± 3, -34 ± 3
- C=C/C=C/CC#N.[SiH4] → N#CCC/C=C/C[SiH3]: 221 ± 2, -119 ± 2
- C=C/C=C/C#CC.O → C=C/C=C/C=C(\C)O: 229 ± 1, -123 ± 1
- C=CC=C.O=CO → C=C=CCC(O)O: 230 ± 1, +49 ± 1
- C=C/C=C/C.c1c[nH]cn1 → C=CCC(C)C1N=CC=N1: 242 ± 3, -20 ± 3
- C=C(C)c1ccc(C(F)(F)F)cc1.CS → CSC/C(C)=C1\C=CC(C(F)(F)F)=CC1: 249 ± 9, +28 ± 4
- C/C=C/c1cccs1.F → CC(F)/C=C1/CC=CS1: 268 ± 3, +33 ± 3
- C/C=C\c1ccc(C)cc1.F → CC1=CC/C(=C/C(C)F)C=C1: 308 ± 4, +74 ± 3
- C=C(C)c1ccco1.c1cc[nH]c1 → CC(Cn1cccc1)c1ccco1: 313 ± 4, -70 ± 4
- C=C(C)[Si](C)(C)C.C=CO → C=C(C)[Si](C)(C)CC(C)O: 374 ± 3, -87 ± 3